Computed reactions and their energies (gas phase, electronic energies; reactants and products apart; closed-shell steps only)

reaction, reaction energy (kcal/mol)
CSC1C[O+]1[BH-](C)C >> CSC(C)OB(C)C  -67.8 ± 0.6
CSC1C[O+]1[BH-](C)C >> CBOC(CC)SC  -58.3 ± 0.6
CC(=C=CO)ON >> C/C(=C\C=O)ON  -26.7 ± 0.5
CC(=C=CO)ON >> C/C(=C/C=O)ON  -24.6 ± 0.5
CC(=C=CO)ON >> CC#CC=O.NO  10.8 ± 0.5
CC(=C=CO)ON >> CC#CCO.N=O  29.9 ± 0.5
CCC(F)CC.N#CC1=CS1 >> CCC(F)(CC)C(C#N)C=S  -54.3 ± 0.8
CCC(F)CC.N#CC1=CS1 >> CC[C@@H](F)CC[C@@H]1S[C@H]1C#N  -58.5 ± 0.8
CO[C@@H]1CC[C@H]1C >> CC1=CCC1.CO  20.9 ± 0.3
CO[C@@H]1CC[C@H]1C >> C=C(C)C(C)OC  -4.8 ± 0.3
CO[C@@H]1CC[C@H]1C >> C=CC(CC)OC  -1.4 ± 0.3
CO[C@@H]1CC[C@H]1C >> C=CC(C)[CH-][OH+]C  80.4 ± 0.3